Computed reactions and their energies (gas phase, electronic energies; relative to separate molecules; ±0.8 kcal/mol)

reactant: BNCC(=C)C.CNN1BC1C
product: BNC[C@]1(C)BN(NC)[C@@H](C)C1
reaction energy: -67.8 kcal/mol